[1,4] hydrogen shift, calculated barrier and reaction energy (electronic energies, gas phase; closed-shell steps only)

barrier, reaction energy in kcal/mol
CC/C(N=O)=N/C>>C=[N+]=C(CC)N[O-]  31.9 ± 2.1  -7.2 ± 2.1
C[B-](C)(S)C1=[NH+]CC1(C)C>>C[B-](C)([SH2+])C1=NCC1(C)C  16.9 ± 0.8  16.1 ± 0.7
NC(O)(P)/C(=C/NS)CO>>N[C@](O)(P)[C@@H](/C=[NH+]/[S-])CO  58.5 ± 0.7  -0.1 ± 0.7
CCN(/C=C(/C)N)C(C)C>>CC[NH+](/C=C(/C)[NH-])C(C)C  78.1 ± 2.1  26.1 ± 0.7
CNCCO/C(=C/Cl)O[SiH3]>>CNCCO/C(CCl)=[O+]/[SiH2-]  52.9 ± 0.7  31.7 ± 0.7
O=C1COCN=C=C1O>>[O-]C1=C(O)COC[N+]#C1  22.0 ± 0.6  17.7 ± 0.6
C=C=C/C(S)=C(/F)OCC>>C=C/C=C([S-])/C(F)=[O+]/CC  31.1 ± 0.7  6.0 ± 2.1
C=CNP>>C/C=[NH+]/[PH-]  59.7 ± 0.3  16.9 ± 0.3
CC(C)/C(C[SiH3])=N\O>>CC(C)/C(C[SiH2-])=[NH+]\O  54.5 ± 0.6  43.0 ± 0.6
CCP(C)COCN=C=C=S>>CCP(C)COC=[N+]=C=C[S-]  45.5 ± 2.1  0.9 ± 2.1